Isomers by computed energy, kJ/mol (gas phase, no zero-point energy; best shapes found; machine-learned potential)

C=CC(O)F < C=C(F)CO < FC1CCO1 < OC/C=C\F < FCC1CO1
0, 28 ± 1, 37 ± 2, 39 ± 1, 86 ± 1

C=C(/C=N\C(C)=O)CF < CC(=O)N=C=C(C)CF < CC1=C(/N=C(/C)O)C1F < C=C(O)N=C=C(C)CF < C=C(CF)C1=NC1(C)O < C/C(O)=N/C1=C(CF)C1
0, 29 ± 3, 92 ± 3, 96 ± 3, 119 ± 3, 149 ± 3

CC/C(C)=C/C(C)CC=N < C=CNC(C)(/C=C/C)CC < C/C=C/C(C)(CC)N1CC1 < [CH-]=C[NH2+]C(C)(/C=C/C)CC < C=C[NH2+]C(C)(/[C-]=C/C)CC
0, 26 ± 3, 90 ± 3, 301 ± 3, 334 ± 3

OCC1C=CC=C1 < C=C1CC=C1CO < C=C1CC1/C=C\O < C#CC/C=C/CO ≈ C=C1CC1/C=C/O
0, 108 ± 1, 134 ± 1, 141 ± 1, 141 ± 1